Loss of methanol, calculated reaction energy (gas phase, no zero-point energy; products apart; closed-shell steps only; ±0.5 kcal/mol)

reaction energy in kcal/mol
- CO[C@@H]1BNC[C@H]1C → CC1=CBNC1.CO: 6.2
- CO[C@@H](C(C)=O)[C@@H](C)SC → CO.CS/C(C)=C\C(C)=O: 14.4
- COCS(N)(=O)=O → CO.O=S1(=O)CN1: 43.3
- BC(CC)(CCCN)OC → B=C(CC)CCCN.CO: 27.8
- CNCC(=N)CO → CNCC#N.CO: 13.0
- CCCC(=O)CCCOC → C=CCC(=O)CCC.CO: 18.5
- CO[C@@]1(O)CN[C@](C)(Br)C1 → CC1(Br)CC(=O)CN1.CO: 10.3
- CO/C(O)=C(\CN)CO → CO.NCC(=C=O)CO: 16.2
- CC[C@@](C)(OC)[C@@H](O)OC → CCC(C)(C=O)OC.CO: 15.8
- CO/C(S)=C(/C=N/N)C(C)S → CC(S)C(=C=S)/C=N/N.CO: 19.1
- COC[C@@]1(C)C=C[C@@]1(O)OC → CO.COCC1(C)C=CC1=O: 6.9
- CO[C@@]1(O)C[C@H]1Cl → CO.O=C1CC1Cl: 26.4